Isomers, calculated energies in kJ/mol (electronic energies, gas phase; best shapes found; ±3 kJ/mol)

isomer,energy
C[C@]1(S)O[C@@H](O)S[C@@H]1N,0
C[C@](S)(OC=O)[C@@H](N)S,1
C[C@]1(S)O[C@@H](O)N[C@H]1S,11

---

isomer,energy
NCC(C=O)CCl,0
C=C(CN)C(O)Cl,8
NC/C(=C\Cl)CO,35
NC[C@H]1[C@@H](O)[C@@H]1Cl,70
OCC1(CCl)CN1,70
NCC1(CCl)CO1,74

---

isomer,energy
C=C1[C@H](C)[C@@](C)(N)C[C@H]1C,0
C=C(N)C(C)C(=C)C(C)C,62
C=C(N)CC(C)C(=C)CC,64
C#C[C@H](C)C[C@](C)(N)CC,141

---

isomer,energy
CC(=O)/C=C(/O)C(C)=S,0
C=C1SOC(C)CC1=O,34
C=C1SOC(C)C=C1O,67